Easiest computed reactions found for C=CCC1CN1, by partner (gas phase, electronic energies; reactants and products apart; closed-shell steps only; from a machine-learned potential, ±0.6 kcal/mol)

| partner | products | barrier (kcal/mol) | reaction energy (kcal/mol) |
|---|---|---|---|
| methyl vinyl ether | CO[C@@H](C)C/C=C/[C@H]1CN1 | 40 | -23 |
| water | C[C@@H](O)C[C@H]1CN1 | 53 | -16 |
| vinyl alcohol | O=CCCCCC1CN1 | 30 | -32 |
| aniline | NC1=C[C@@H]2C=C[C@H]1C[C@@H]2C[C@H]1CN1 | 40 | +1 |
| hydrogen cyanide | N=CC/C=C\C1CN1 | 36 | -9 |
| ozone | C1N[C@@H]1C[C@@H]1COOO1 | 6 | -58 |
| N,N-dimethylvinylamine | C=CCC1CN1CCN(C)C | 58 | -14 |
| silane | C=CCC1CN1[SiH3].[H][H] | 41 | -6 |
| methylamine | CN[C@@H](C)C[C@H]1CN1 | 52 | -19 |
| methanethiol | CS[C@@H](C)C[C@H]1CN1 | 46 | -24 |
| 1,3-butadiene | C1=CC[C@@H](C[C@@H]2CN2)CC1 | 24 | -43 |
| phosphine | C[C@@H](P)C[C@@H]1CN1 | 46 | -25 |